Computed reactions, easiest found (gas phase, no zero-point energy; reactants and products apart; closed-shell steps only)

From CC1=NCC1=N.CCOC=S
  CCOCSC1(C)N=CC1=N   Ea = 153 ± 3 kJ/mol, reaction energy -17 ± 3 kJ/mol  (addition)
  CCOC1SNC2=C(C)N1C2   Ea = 262 ± 3 kJ/mol, reaction energy +250 ± 3 kJ/mol  ([4+2] cycloaddition)

* * *

From C=C/C=C(/O)[C@@]1(C)O[C@@H]1F
  C=C=C/C(O)=C(/C)C(O)F   Ea = 215 ± 3 kJ/mol, reaction energy 0 ± 3 kJ/mol
  C=CCC(=O)[C@@]1(C)O[C@@H]1F   Ea = 258 ± 3 kJ/mol, reaction energy -22 ± 3 kJ/mol  ([1,3] hydrogen shift)
  CC/C=C\C(O)=C1\OC1F   Ea = 325 ± 3 kJ/mol, reaction energy +77 ± 3 kJ/mol  ([1,5] shift of a group)

* * *

From O=CC1=C(C#CCl)S1
  O=C=CC(=S)C#CCl   Ea = 122 ± 3 kJ/mol, reaction energy -153 ± 3 kJ/mol
  O=CC1=C=C=C(Cl)S1   Ea = 165 ± 2 kJ/mol, reaction energy +6 ± 3 kJ/mol  ([1,3] shift of a group)
  O=C=C1SC1=C=CCl   Ea = 210 ± 2 kJ/mol, reaction energy -49 ± 3 kJ/mol  ([1,5] hydrogen shift)
  OC#CC(=S)C#CCl   Ea = 253 ± 2 kJ/mol, reaction energy +1 ± 2 kJ/mol

* * *

From CC1=CCC1(S)C(=O)Br
  C=C/C(C)=C(/S)C(=O)Br   Ea = 124 ± 3 kJ/mol, reaction energy -20 ± 3 kJ/mol  (ring opening)
  C[C@@]12CC[C@]1(C(=O)Br)S2   Ea = 232 ± 3 kJ/mol, reaction energy -16 ± 3 kJ/mol
  C=C=CC/C(S)=C(/O)Br   Ea = 256 ± 3 kJ/mol, reaction energy +103 ± 3 kJ/mol
  C/C=C(/C)C(=S)C(=O)Br   Ea = 279 ± 3 kJ/mol, reaction energy -22 ± 3 kJ/mol
  CC1=CC=C1C(=O)Br.S   Ea = 294 ± 9 kJ/mol, reaction energy +211 ± 3 kJ/mol  (loss of hydrogen sulfide)
  C=C1[C@@H]2C[C@@]1(S)[C@@]2(O)Br   Ea = 297 ± 3 kJ/mol, reaction energy +159 ± 3 kJ/mol
  Br.CC1=C[C@@H]2S[C@]12C=O   Ea = 300 ± 3 kJ/mol, reaction energy +154 ± 3 kJ/mol  (loss of hydrogen bromide)
  C=C1C=C[C@@]1(S)[C@H](O)Br   Ea = 350 ± 9 kJ/mol, reaction energy +81 ± 3 kJ/mol

* * *

From C=CNC(=C)CCP
  C=CNC1(C)CCP1   Ea = 191 ± 9 kJ/mol, reaction energy -7 ± 2 kJ/mol
  C=C/N=C(/C)CCP   Ea = 263 ± 2 kJ/mol, reaction energy -11 ± 2 kJ/mol  ([1,3] hydrogen shift)
  C=C(CCP)/N=C/C   Ea = 275 ± 2 kJ/mol, reaction energy -17 ± 2 kJ/mol  ([1,3] hydrogen shift)
  C=C1CCPCCN1   Ea = 364 ± 2 kJ/mol, reaction energy -64 ± 2 kJ/mol

* * *

From C[C@@H]1OC(N)(N)O[C@](Cl)(Br)O1
  Br.CC(OC(=N)N)OC(=O)Cl   Ea = 229 ± 3 kJ/mol, reaction energy -27 ± 3 kJ/mol  (loss of hydrogen bromide)
  C[C@H](OC(=N)N)O[C@@](O)(Cl)Br   Ea = 242 ± 3 kJ/mol, reaction energy -19 ± 3 kJ/mol

* * *

From CSC#CC#CC(C)O
  C#CC#CSC.CC=O   Ea = 317 ± 3 kJ/mol, reaction energy +67 ± 3 kJ/mol  (loss of acetaldehyde)
  C#CC#CC(C)O.C=S   Ea = 324 ± 9 kJ/mol, reaction energy +127 ± 3 kJ/mol
  CSC#C/C=C1/OC1C   Ea = 342 ± 3 kJ/mol, reaction energy +23 ± 3 kJ/mol
  CSC=C=C=C1CC1O   Ea = 355 ± 3 kJ/mol, reaction energy +65 ± 3 kJ/mol
  C#CC#CSC.C=CO   Ea = 379 ± 3 kJ/mol, reaction energy +105 ± 3 kJ/mol
  C.CSC#CC#CC=O   Ea = 392 ± 3 kJ/mol, reaction energy +56 ± 3 kJ/mol  (loss of methane)

* * *

From COCCC(C)(C)C(=O)O
  COCCC(C)(C)O.[C-]#[O+]   Ea = 446 ± 2 kJ/mol, reaction energy +98 ± 2 kJ/mol  (loss of carbon monoxide)